Isomers by computed energy, kcal/mol (electronic energies, gas phase; best shapes found; from a machine-learned potential, ±0.6 kcal/mol)

S[C@@]12C[C@@H](C=NO1)C2 < C=C(S)/C=C/CN=O < O=NCC1CC(=S)C1 < CC(C=C=S)CN=O < C=NOC1(S)C=CC1 < O=NCC1C=C(S)C1 < ON1C[C@H]2C=C(S)[C@H]21
0.0, 16.8, 19.0, 19.1, 20.9, 24.2, 29.8

CCC(C)COC(=O)F < C[C@H]1CO[C@](O)(F)[C@@H]1C < C[C@@H](CO)[C@@H](C)C(=O)F < C=C(C)C(C)C(O)(O)F < C[C@H]1CO[C@H](O)[C@]1(C)F < C/C(=C(\O)F)C(C)CO
0.0, 0.8, 4.3, 9.4, 13.8, 27.6

CC[C@H](CN)[C@]1(CC)CS1 < C/C=C(\CS)C(CC)CN < CC[C@]1(CS)CC[C@H]1CN
0.0, 3.7, 7.4

FP1CC[C@H]2ON=C[C@H]21 < FP1C[C@H]2C[C@@H]1C=NO2 < O/N=C/C1C=CCP1F < FP1C=C[C@H]2ONC[C@H]21 < C=NOC1C=CP(F)C1 < O=NC1C=CCP(F)C1 < O=NCC1C=CCP1F < ON1C[C@H]2[C@@H]1C=CP2F
0.0, 5.1, 14.2, 15.8, 23.5, 27.7, 29.5, 31.5

CC1=C(C)C(=O)C(C)(N)O1 < CC(=N)C(=O)C(C)C(C)=O < C=C(N)C(=O)C(C)C(C)=O < CC(=N)C(=O)/C(C)=C(/C)O < C=C(N)O/C(C)=C(/C)C=O
0.0, 8.8, 11.7, 12.8, 31.7

CC[C@H](Cl)[C@@](C)(O)Br < C[C@H](CCl)[C@@](C)(O)Br < CC(C)(O)C(Br)CCl
0.0, 0.1, 2.4